Isomers by computed energy, kcal/mol (gas phase, electronic energies; best shapes found)

isomer,energy
CCc1oc(O)cc1C,0.0
CCC(=O)/C(C)=C/C=O,6.6 ± 0.4
CCC(=O)C(C)=C=CO,28.0 ± 0.4
CCC1(O)C(C)=C1C=O,47.9 ± 0.4

isomer,energy
CC(=O)OC1=CCCS1(=O)=O,0.0
C=C(O)OC1=CCCS1(=O)=O,25.5 ± 0.8
O=C1CC2CCS(=O)(O)=C2O1,37.8 ± 0.8
CC(=O)OC1=CCC=S1(=O)O,43.9 ± 0.8
CC(=O)OC1=S(=O)(O)CC=C1,44.0 ± 0.8
CC12OC3=S(=O)(CCC3O1)O2,55.8 ± 0.8

isomer,energy
C=C(C/N=C/CC)C(=N)Cl,0.0
C=C(C/N=C\CC)C(=N)Cl,2.2 ± 0.7
C=C/C(Cl)=N/C(CC)N=C,5.9 ± 0.7
C#C[C@@]1(Cl)CN[C@H](CC)N1,16.4 ± 0.7
C=C=C(Cl)NC(CC)N=C,30.4 ± 0.7

isomer,energy
C#CCCN(C)C(=O)CS(C)=O,0.0
C#CCCN(C)/C([O-])=C\[S+](C)O,27.2 ± 0.8
C#CCCN(C)C(=O)C[S+]([CH2-])O,31.5 ± 0.8
CN1CC=C=CC1(O)CS(C)=O,37.8 ± 0.8
C#CCCN(C)C1(O)C[S+]([CH2-])O1,44.6 ± 0.8